Isomers, calculated energies in kcal/mol (electronic energies, gas phase; best shapes found; ±0.6 kcal/mol)

COP1C[C@H](S)O[C@H]1N=N < COP1C=CSN(N)C1O < COP(CC=S)C(O)N=N < COP1C=CSNNC1O
0.0, 5.0, 7.3, 9.5

---

CC1CPCC(=O)C1 < CC1C=C(O)CPC1 < C[C@H]1CP2C[C@]2(O)C1 < C[C@H]1CP2C[C@@]2(O)C1 < C=PCC(C)CC=O < C=C(O)CC(C)C=P
0.0, 11.8, 15.9, 19.3, 29.3, 35.1

---

OB1CC=CO1 < C/C=C\OB=O < O[BH-]1C=CC=[O+]1 < O[B-]1=CCC=[O+]1
0.0, 19.4, 41.4, 51.2

---

N=C(OCBr)C(F)CO < N/C(OCBr)=C(/F)CO < N[C@H](OCBr)[C@]1(F)CO1
0.0, 14.5, 16.3

---

CSCC(O)C(=N)C=N < CSCC(O)C1=CNN1 < CSC[C@H]1O[C@]12CNN2 < CSCC(O)C1=[NH+][N-]C1
0.0, 40.5, 49.6, 57.7

---

C=C1NC(=O)PC1C < C=C1N=CP(O)C1C < CC1=N[C@H]2OP2[C@H]1C < C=C1N[C@H]2OP2[C@H]1C < C=[C-]/[NH+]=C/O/P=C\C
0.0, 4.5, 12.2, 17.3, 85.9